Calculated barriers for different R in [R]C#N with imidazole ([4+2] cycloaddition) (gas phase, electronic energies; relative to separate molecules; lowest routes found; ±0.03 eV)

R = methylthio: CSC#N.c1c[nH]cn1 → CSC1=N[C@H]2C=N[C@@H]1N2

| R | barrier (eV) | reaction energy (eV) |
|---|---|---|
| trifluoromethyl | 1.24 | 0.60 |
| formyl | 1.29 | 0.66 |
| cyano | 1.35 | 0.71 |
| methylthio | 1.43 | 0.70 |
| hydroxy | 1.45 | 0.27 |
| 2-thienyl | 1.59 | 0.81 |
| 2-hydroxyethyl | 1.63 | 0.97 |
| H | 1.64 | 1.00 |
| ethyl | 1.74 | 1.01 |